Computed reactions, easiest found (gas phase, no zero-point energy; products apart, ions in contact; closed-shell steps only; from a machine-learned potential, ±0.5 kcal/mol)

{"reactant": "C[S+](CN)O[N+](=O)[O-]", "reactions_kcal_mol": [{"product": "C=S.C=[NH2+].O=[N+]([O-])O", "barrier": 46, "reaction_energy": 0}, {"product": "CSC=[NH2+].O=[N+]([O-])O", "barrier": 51, "reaction_energy": -32}]}

* * *

{"reactant": "NC(=O)[SiH2]Cl", "reactions_kcal_mol": [{"product": "N[SiH2]Cl.[C-]#[O+]", "barrier": 42, "reaction_energy": -7, "type": "loss of carbon monoxide"}, {"product": "N=C(O)[SiH2]Cl", "barrier": 45, "reaction_energy": 11, "type": "[1,3] hydrogen shift"}, {"product": "N/C(O)=[SiH]\\Cl", "barrier": 53, "reaction_energy": 33, "type": "[1,3] hydrogen shift"}, {"product": "N[CH-]/[O+]=[SiH]\\Cl", "barrier": 63, "reaction_energy": 22}, {"product": "N[C@@H]1O[Si@H]1Cl", "barrier": 78, "reaction_energy": 12}, {"product": "N=C=O.[SiH3]Cl", "barrier": 81, "reaction_energy": 18, "type": "loss of isocyanic acid"}, {"product": "O=C1N[SiH]1Cl.[H][H]", "barrier": 81, "reaction_energy": 40, "type": "loss of hydrogen"}]}

* * *

{"reactant": "C/C=C1/CCOC(O)C1", "reactions_kcal_mol": [{"product": "C/C=C(\\CC=O)CCO", "barrier": 47, "reaction_energy": 10}, {"product": "C=C(CC)CCOC=O", "barrier": 49, "reaction_energy": -1}, {"product": "C/C=C1\\C=COCC1.O", "barrier": 65, "reaction_energy": 12, "type": "loss of water"}, {"product": "C/C=C(\\C=C\\O)CCO", "barrier": 76, "reaction_energy": 14}, {"product": "C=C/C(=C/C)CC(O)O", "barrier": 81, "reaction_energy": 8}, {"product": "C/C=C(\\C)CCOC=O", "barrier": 82, "reaction_energy": -3}]}